Computed reactions, easiest found (gas phase, no zero-point energy; relative to separate molecules; products in contact; closed-shell steps only; from a machine-learned potential)

Reactant: C=C/C=C/C#CC.C=CO
Product: CC#C[C@@H]1C=CC[C@H](O)C1
Barrier: 26 ± 1 kcal/mol
Reaction energy: -37 ± 1 kcal/mol

Reactant: C=C/C=C/C#CC.C=CO
Product: C=CC(C=C=CC)CC=O
Barrier: 54 ± 1 kcal/mol
Reaction energy: -22 ± 1 kcal/mol

Reactant: C=C/C=C/C#CC.C=CO
Product: C=CCC=C=C(C)OC=C
Barrier: 65 ± 1 kcal/mol
Reaction energy: -6 ± 1 kcal/mol

* * *

Reactant: C=CC(=C)C.CC#C/C=C/C
Product: C=C[C@@]1(C)CC(C)=C=C[C@H]1C
Barrier: 27 ± 1 kcal/mol
Reaction energy: -7 ± 1 kcal/mol

Reactant: C=CC(=C)C.CC#C/C=C/C
Product: C=C=C(/C=C/C)C(C)(C)C=C
Barrier: 42 ± 1 kcal/mol
Reaction energy: -17 ± 1 kcal/mol

* * *

Reactant: C=CNp1cnnc1.O=C(Br)C1=CN1
Product: C=CNP1=CN=[N+](C2N/C2=C(/[O-])Br)C=1
Barrier: 5 ± 1 kcal/mol
Reaction energy: -25 ± 2 kcal/mol

Reactant: C=CNp1cnnc1.O=C(Br)C1=CN1
Product: N=CC[C@@]1(C(=O)Br)N[C@H]1P1=CN=NC=1
Barrier: 8 ± 1 kcal/mol
Reaction energy: -69 ± 1 kcal/mol

Reactant: C=CNp1cnnc1.O=C(Br)C1=CN1
Product: O=C(Br)[C@@]12N[C@@H]1C[C@H]2NP1=CN=NC=1
Barrier: 12 ± 1 kcal/mol
Reaction energy: -62 ± 1 kcal/mol

Reactant: C=CNp1cnnc1.O=C(Br)C1=CN1
Product: OC(Br)(C/C=N/p1cnnc1)C1=CN1
Barrier: 13 ± 1 kcal/mol
Reaction energy: -13 ± 1 kcal/mol

* * *

Reactant: C/C=C/CCl.NO
Product: CC(CCCl)NO
Barrier: 46 ± 1 kcal/mol
Reaction energy: -22 ± 1 kcal/mol

Reactant: C/C=C/CCl.NO
Product: C/C=C/C[NH2+]O.[Cl-]
Barrier: 49 ± 1 kcal/mol
Reaction energy: -12 ± 1 kcal/mol

Reactant: C/C=C/CCl.NO
Product: CC(CCCl)ON
Barrier: 51 ± 1 kcal/mol
Reaction energy: -19 ± 1 kcal/mol

Reactant: C/C=C/CCl.NO
Product: CCC(CCl)NO
Barrier: 55 ± 1 kcal/mol
Reaction energy: -22 ± 1 kcal/mol

Reactant: C/C=C/CCl.NO
Product: CCC(CCl)ON
Barrier: 55 ± 1 kcal/mol
Reaction energy: -18 ± 1 kcal/mol

* * *

Reactant: C=C/C=C\N(C)C
Product: CN(C)C1C=CC1
Barrier: 46 ± 1 kcal/mol
Reaction energy: 12 ± 1 kcal/mol

Reactant: C=C/C=C\N(C)C
Product: CC/C=C\C=N\C
Barrier: 63 ± 1 kcal/mol
Reaction energy: -12 ± 1 kcal/mol

* * *

Reactant: C=CC.NO
Product: CC(O)CN
Barrier: 46 ± 2 kcal/mol
Reaction energy: -57 ± 1 kcal/mol

Reactant: C=CC.NO
Product: CC(C)ON
Barrier: 47 ± 1 kcal/mol
Reaction energy: -20 ± 1 kcal/mol

Reactant: C=CC.NO
Product: CCCON
Barrier: 52 ± 1 kcal/mol
Reaction energy: -16 ± 1 kcal/mol

Reactant: C=CC.NO
Product: CC(C)NO
Barrier: 52 ± 1 kcal/mol
Reaction energy: -23 ± 1 kcal/mol

Reactant: C=CC.NO
Product: CCCNO
Barrier: 55 ± 1 kcal/mol
Reaction energy: -20 ± 1 kcal/mol

* * *

Reactant: B.C=C(C)c1ccco1
Product: BC1C=C(C(=C)C)OC1
Barrier: 3 ± 1 kcal/mol
Reaction energy: -10 ± 1 kcal/mol

Reactant: B.C=C(C)c1ccco1
Product: B[C@@H]1C=CO[C@H]1C(=C)C
Barrier: 4 ± 1 kcal/mol
Reaction energy: -10 ± 1 kcal/mol

Reactant: B.C=C(C)c1ccco1
Product: BC1(C(=C)C)CC=CO1
Barrier: 4 ± 1 kcal/mol
Reaction energy: -10 ± 1 kcal/mol

Reactant: B.C=C(C)c1ccco1
Product: CC(C)=C1[O+]=C[C@@H]2[BH2-][C@H]12
Barrier: 16 ± 1 kcal/mol
Reaction energy: -17 ± 1 kcal/mol

Reactant: B.C=C(C)c1ccco1
Product: C=C(C)C1[BH2-][O+]=CC=C1
Barrier: 22 ± 1 kcal/mol
Reaction energy: -28 ± 1 kcal/mol

Reactant: B.C=C(C)c1ccco1
Product: B[C@@H]1C=C[C@@H](C(=C)C)O1
Barrier: 23 ± 1 kcal/mol
Reaction energy: -5 ± 1 kcal/mol

Reactant: B.C=C(C)c1ccco1
Product: CC1(C2=[O+]CC=C2)[BH2-]C1
Barrier: 28 ± 1 kcal/mol
Reaction energy: -22 ± 1 kcal/mol

* * *

Reactant: C/C=C\C1CO1.C=CC(=C)OC
Product: COC1=CC[C@@H](C)[C@@H]([C@@H]2CO2)C1
Barrier: 26 ± 1 kcal/mol
Reaction energy: -43 ± 1 kcal/mol